Lowest calculated barriers found (gas phase, electronic energies; products apart; closed-shell steps only; from a machine-learned potential)

Start: CC[C@@H](C)[C@H](C)CCS

| product | reaction energy (kcal/mol) | barrier (kcal/mol) | kind |
|---|---|---|---|
| C=C[C@@H](C)[C@H](C)CC.S | 20.2 ± 0.6 | 73.6 ± 0.6 | loss of hydrogen sulfide |
| C=S.CCC(C)C(C)C | 26.2 ± 0.6 | 89.7 ± 2.1 |  |